[1,3] shift of a group: 16 computed examples (gas phase, electronic energies; closed-shell steps only; machine-learned potential)

(reaction energy, barrier; kcal/mol)
CCC(F)(Br)N=C=O → CC/C(F)=N/C(=O)Br: +4.0 ± 0.6, 31.4 ± 0.6
C/C=C(\SC(C)=O)C(C)C → C/C=C(\OC(C)=S)C(C)C: +11.8 ± 0.7, 52.5 ± 0.7
CCN1SC1=C=CCl → CC/N=C1/S/C1=C\Cl: -26.7 ± 0.6, 23.6 ± 2.1
CC1=C(CCl)SC1 → C=C1SCC1(C)Cl: -3.3 ± 0.5, 50.2 ± 2.1
CC1(C(=O)CCl)CC1 → CC1=C(CCl)OCC1: -4.7 ± 0.6, 54.4 ± 0.6
C=NC1(S/C=C\C)NC1=C → C=NC1(S/C=C\C)CC1=N: -5.4 ± 0.7, 28.5 ± 2.1
C=CC(C)(C)C(=O)SC → C=CC(C)(C)C(=S)OC: +14.2 ± 0.6, 63.9 ± 0.6
CC(F)(ON)C(F)=C=O → C/C(ON)=C(\F)C(=O)F: -19.8 ± 0.6, 35.5 ± 0.6
CC1CCC(=C=S)P1C → CC(=S)C1=PC(C)CC1: -4.3 ± 0.6, 69.5 ± 0.7
Cc1oc(Br)cc1OCl → CC1(Cl)OC(Br)=CC1=O: -49.0 ± 0.6, 15.3 ± 2.1
CC1=CC(N=O)CN1 → CC1(N=O)C=CCN1: +1.7 ± 0.6, 26.5 ± 2.1
C/C(Cl)=C/N(C=O)CN → CC(Cl)(C=O)/C=N/CN: +10.9 ± 0.6, 67.9 ± 0.7
BOC(=C=C(F)C#C)OC → BOC(=O)/C(C)=C(/F)C#C: -49.0 ± 0.7, 57.5 ± 0.7
CC[SiH2]C1C=CNC1 → CC[SiH2][C@@H]1C[C@H]1C=N: +10.7 ± 0.6, 71.1 ± 2.1
CC(F)(ON)C(F)=C=O → C/C(F)=C(\F)C(=O)ON: -21.0 ± 0.6, 36.9 ± 0.6
C/C=C(\SC(C)=O)C(C)C → CC(=O)C(C)C(=S)C(C)C: +2.9 ± 0.7, 47.5 ± 0.7